Lowest calculated barriers found (gas phase, electronic energies; reactants and products apart; closed-shell steps only)

reaction, barrier, reaction energy (kcal/mol)
CNC1=CC/C(=C\S)C1C>>C/N=C1/CC/C(=C\S)C1C,70.3 ± 0.7,-0.1 ± 0.7
CNC1=CC/C(=C\S)C1C>>CNC1=CCC(CS)=C1C,100.3 ± 2.1,-4.1 ± 0.7
CS[C@]1(Cl)C[C@H](N)[C@@]1(O)P>>CSC1=C[C@H](N)[C@@]1(O)P.Cl,47.9 ± 0.7,+19.3 ± 0.7
CS[C@]1(Cl)C[C@H](N)[C@@]1(O)P>>CS[C@]1(Cl)C[C@H](N)C1=P.O,53.1 ± 0.7,+14.6 ± 0.7
CS[C@]1(Cl)C[C@H](N)[C@@]1(O)P>>CS[C@H](Cl)C[C@H](N)C(O)=P,71.3 ± 0.7,-6.0 ± 0.7
CCCC12CN(CN1)S2>>CCCC1=CN(S)CN1,30.2 ± 0.7,-9.8 ± 0.7
CCCC12CN(CN1)S2>>CCCC1=NCN(S)C1,36.0 ± 2.1,-18.1 ± 0.7
CCCC12CN(CN1)S2>>C=NCNC(=S)CCC,46.2 ± 2.1,-24.8 ± 0.7
C=C1CC1=C=O.O=Cn1o[nH][nH]o1>>O=CC1=C(CC(=O)n2o[nH][nH]o2)C1,35.0 ± 0.9,-22.1 ± 0.9
C=C1CC1=C=O.O=Cn1o[nH][nH]o1>>CC1=C(C(=O)C(=O)n2o[nH][nH]o2)C1,45.0 ± 0.9,-23.6 ± 0.9